Calculated barriers (electronic energies, gas phase; relative to separate molecules; closed-shell steps only)

Start: C=C(C)SS.NC1C=CON1
  C=C(C[C@@H]1CON[C@H]1N)SS   barrier 33.4 ± 2.1 kcal/mol  (addition)
  C=C(C[C@@H]1C[C@H](N)NO1)SS   barrier 37.3 ± 0.8 kcal/mol  (addition)
  CC(C)(SS)C1C=C(N)NO1   barrier 41.1 ± 0.8 kcal/mol  (addition)
  C[C@@H](C[C@H]1C=C(N)NO1)SS   barrier 44.2 ± 0.8 kcal/mol  (addition)

Start: C=C(C)C(=O)C(C)(C)Br
  CC1=C(C(C)(C)Br)OC1   barrier 52.8 ± 0.6 kcal/mol  (ring closure (ring of 4))
  Br.C=C(C)C(=O)C(=C)C   barrier 53.0 ± 0.6 kcal/mol  (loss of hydrogen bromide)
  C=C(C)Br.CC(C)=C=O   barrier 69.9 ± 0.7 kcal/mol
  CC(C)(Br)[C@@]12C[C@]1(C)O2   barrier 70.5 ± 0.6 kcal/mol

Start: C=NC.CP(C)C
  CNCCP(C)C   barrier 71.4 ± 2.1 kcal/mol  (addition)
  CCN(C)P(C)C   barrier 83.1 ± 2.1 kcal/mol

Start: C=NCCCO.CCO
  CCOCNCCCO   barrier 32.7 ± 0.6 kcal/mol  (addition)
  C=NCCC(O)CC.O   barrier 101.8 ± 2.1 kcal/mol

Start: C/N=C/CC(=O)O.CN
  C/N=C/CC(O)(O)NC   barrier 33.6 ± 0.6 kcal/mol  (addition)

Start: CS(=O)(=O)CCCCO[N+](=O)[O-]
  CS(=O)(=O)CCCC=O.O=NO   barrier 46.7 ± 0.9 kcal/mol
  C=CCCS(C)(=O)=O.O=[N+]([O-])O   barrier 51.2 ± 0.8 kcal/mol
  C=O.CS(=O)(=O)CCCON=O   barrier 61.6 ± 2.2 kcal/mol  (loss of formaldehyde)
  CS(=O)(O)=CCCCO[N+](=O)[O-]   barrier 63.9 ± 0.8 kcal/mol  ([1,3] hydrogen shift)
  CS(=O)(=O)CCCCOON=O   barrier 119.7 ± 2.3 kcal/mol  ([1,2] shift of a group)

Start: C=C(OC)P1CO1
  COC1=POCC1   barrier 49.1 ± 2.1 kcal/mol  ([1,3] shift of a group)
  C=C(OC)PC=O   barrier 59.0 ± 2.1 kcal/mol
  CO/C(C)=P/C=O   barrier 67.5 ± 0.5 kcal/mol
  C#CP1CO1.CO   barrier 80.3 ± 0.5 kcal/mol  (loss of methanol)

Start: C=C(C)C(O)([SiH3])S
  C=C(C)C(=O)[SiH3].S   barrier 39.1 ± 0.5 kcal/mol  (loss of hydrogen sulfide)
  C=C(C)C([SiH3])=S.O   barrier 39.8 ± 0.5 kcal/mol  (loss of water)
  C=C(C)C(O)[SiH2]S   barrier 45.4 ± 0.5 kcal/mol
  CC1(C)[SiH2]C1(O)S   barrier 53.4 ± 0.5 kcal/mol
  C=C(C)C1(S)O[SiH2]1.[H][H]   barrier 62.9 ± 0.5 kcal/mol  (loss of hydrogen)
  C=C(C)C(=[SiH2])S.O   barrier 67.2 ± 0.5 kcal/mol  (loss of water)
  C=CC.OC([SiH3])=S   barrier 70.9 ± 0.5 kcal/mol  (loss of propene)
  C=CC.O=C([SiH3])S   barrier 89.0 ± 0.5 kcal/mol  (loss of propene)

Start: C/N=C1/CN=C(C)NN1
  C=NC(C)=N.CN=C=N   barrier 56.0 ± 0.6 kcal/mol  (retro-[4+2] cycloaddition)
  C=NC(=N)C/N=C(/C)N   barrier 71.3 ± 0.7 kcal/mol
  CN=C=C/N=C(/C)NN   barrier 84.0 ± 0.6 kcal/mol

Start: CC1=C(O)OO1.PC(S)/C=C/Br
  C[C@@]1([C@H](CBr)[C@H](P)S)OOC1=O   barrier 17.6 ± 0.9 kcal/mol  (addition)

Start: CC/C=N/C.c1ccoc1
  C=N[C@@H](CC)[C@H]1CC=CO1   barrier 39.7 ± 0.7 kcal/mol  (addition)
  C=N[C@@H](CC)[C@@H]1CC=CO1   barrier 40.0 ± 0.7 kcal/mol  (addition)
  C=N[C@@H](CC)[C@H]1C=COC1   barrier 44.4 ± 0.7 kcal/mol  (addition)
  C=N[C@@H](CC)[C@@H]1C=COC1   barrier 44.9 ± 0.7 kcal/mol  (addition)
  CC/C(=N/C)C1C=CCO1   barrier 54.2 ± 0.7 kcal/mol  (addition)
  C/N=C/CCC1C=CCO1   barrier 71.6 ± 0.7 kcal/mol  (addition)

Start: C#CCN=C.C#[N+][O-]
  C#CCN1C=NOC1   barrier 13.2 ± 0.6 kcal/mol  ([3+2] cycloaddition)
  C=NCc1ccno1   barrier 14.1 ± 0.6 kcal/mol  ([3+2] cycloaddition)
  C=NCc1cnoc1   barrier 15.9 ± 0.6 kcal/mol  ([3+2] cycloaddition)
  C#CC(/C=N\O)N=C   barrier 50.8 ± 0.6 kcal/mol  (addition)
  C#CCN=C.[C-]#[N+]O   barrier 59.2 ± 0.6 kcal/mol  (hydrogen shift, carried by another molecule)